Calculated reactions (gas phase, electronic energies; relative to the pair in contact; machine-learned potential)

# O=C1C=CC(=O)C(C(F)F)=C1.[Br-]
1. O=C1C=CC(=O)C(=C(F)F)C1.[Br-]; Ea = 40 ± 1 kcal/mol  (hydrogen shift, carried by another molecule)
2. O=C=C/C(=C([O-])\C=C/Br)C(F)F; Ea = 73 ± 2 kcal/mol


# C=CCC1=CC(=O)C=CC1=O.[O-]O
1. C=CCC1=CC([O-])(OO)C=CC1=O; Ea = 9 ± 2 kcal/mol  (addition)